Calculated reactions and barriers (gas phase, electronic energies; products apart; machine-learned potential)

C=C(C)CC(=C)[N:1](C)[O:2][NH2:3]>>C=C(C)CC(=C)[N:1](C)[NH2+:3][O-:2]
broken N1–O2; formed N1–N3
barrier 17.1 ± 2.1 kcal/mol; reaction energy -0.1 ± 0.7 kcal/mol

C=C(C)CC(=[CH2:1])[N:2](C)[O:3][NH2:4]>>C=C(C)C/C([CH3:1])=[N:2]/C.[O:3]=[NH:4]
broken N2–O3, N4–H5; formed C1–H5
barrier 21.0 ± 0.8 kcal/mol; reaction energy -9.6 ± 2.1 kcal/mol

CC(=[CH2:1])[CH2:2][C:3](N(C)ON)=[CH2:4]>>CC([CH3:1])=[CH2:2].CN(ON)[C:3]#[CH:4]
broken C2–C3, C4–H5; formed C1–H5
barrier 74.8 ± 0.7 kcal/mol; reaction energy 43.6 ± 0.7 kcal/mol